[4+2] cycloaddition, calculated barrier and reaction energy (electronic energies, gas phase; relative to separate molecules; closed-shell steps only)

barrier, reaction energy in eV
C=C/C=C/OC.N#CC(=O)O | C=C[C@@H]1OC(O)=C=N[C@H]1OC | 2.67 ± 0.04 | 2.09 ± 0.03
N#CCC#N.Nc1ccccc1 | N#CCC1=N[C@@H]2C=C[C@H]1C(N)=C2 | 1.71 ± 0.04 | 0.73 ± 0.04
N#CBr.c1ccncc1 | BrC1=N[C@@H]2C=C[C@H]1N=C2 | 1.63 ± 0.03 | 0.35 ± 0.03
N#CC(=O)O.c1ccoc1 | OC1=C=N[C@@H]2OC=C[C@@H]2O1 | 2.97 ± 0.03 | 2.60 ± 0.03
C=CC(=C)OC.N#Cc1ccncc1 | C=C[C@@]1(OC)C[C@@H]2C=C(C#N)[C@H]1C=N2 | 1.37 ± 0.04 | -0.02 ± 0.04
C#CC=C=C=N.N#CC=C1CC1 | N#CC1C(=C=N)C=C=CC12CC2 | 0.97 ± 0.04 | -1.83 ± 0.04
C#N.c1c[nH]cn1 | C1=N[C@H]2N=C[C@@H]1N2 | 1.66 ± 0.02 | 1.01 ± 0.02
C/N=C1\N=CC1=O.C=C=NN=C=C | C=C1N=NC(=C)C2(C=N/C2=N\C)O1 | 1.78 ± 0.04 | -1.85 ± 0.04
CC#N.Oc1ccccc1 | CC1=N[C@@H]2C=C[C@H]1C(O)=C2 | 2.09 ± 0.03 | 1.15 ± 0.03
C#N.Nc1ccccc1 | NC1=C[C@@H]2C=C[C@H]1C=N2 | 1.93 ± 0.03 | 1.04 ± 0.03
C=CO.Cc1ccc(C#N)cc1 | CC1=C[C@@H]2C[C@H](O)N=C=C2C=C1 | 2.35 ± 0.04 | 1.83 ± 0.04
N#Cc1ccc(N)cc1.c1ccoc1 | N#C[C@@]12C=CC(N)=C[C@@H]1[C@H]1C=C[C@@H]2O1 | 1.79 ± 0.04 | 1.06 ± 0.04
C#CC#N.C=COC | COC1C=C=C=NC1 | 1.90 ± 0.03 | 1.21 ± 0.02
C=COC.N#Cc1ccc(Cl)cc1 | CO[C@@H]1C[C@H]2C=C(Cl)C=CC2=C=N1 | 2.30 ± 0.04 | 1.74 ± 0.04
C=C/C=C\OC.N#CC(=O)O | COC1C=CCC(C(=O)O)=N1 | 0.91 ± 0.03 | -1.41 ± 0.03